[R]C=C=O with formic acid (addition): computed barriers for 7 substituents R (gas phase, electronic energies; relative to separate molecules; lowest routes found; machine-learned potential)

R = aminomethyl: NCC=C=O.O=CO → NC/C=C(\O)OC=O

| R | barrier (kJ/mol) | reaction energy (kJ/mol) |
|---|---|---|
| methoxy | 23 ± 1 | -72 ± 1 |
| 4-fluorophenyl | 36 ± 4 | -40 ± 4 |
| hydroxymethyl | 44 ± 1 | -36 ± 1 |
| aminomethyl | 45 ± 2 | -54 ± 2 |
| carboxy | 48 ± 2 | -57 ± 2 |
| H | 50 ± 1 | -29 ± 1 |
| 2-hydroxyethyl | 53 ± 2 | -32 ± 2 |